Easiest reactions found, calculated (electronic energies, gas phase; reactants and products apart; closed-shell steps only)

C=C1C=CC(N)(CC)OC1

| product | reaction energy (eV) | barrier (eV) |
|---|---|---|
| C=C(/C=C\C(=N)CC)CO | 0.54 ± 0.03 | 2.46 ± 0.03 |
| C=C(C=O)/C=C\C(=N)CC.[H][H] | 1.62 ± 0.03 | 3.06 ± 0.03 |
| C=C1C=C/C(=C/C)OC1.N | 0.60 ± 0.03 | 3.37 ± 0.03 |
| CC[C@]12N[C@H]1C=C(C)CO2 | 0.62 ± 0.03 | 3.53 ± 0.09 |
| C=C1C=CC(=N)OC1.CC | 0.48 ± 0.03 | 4.36 ± 0.03 |

---

CON1C(F)=NSC1N

| product | reaction energy (eV) | barrier (eV) |
|---|---|---|
| COS1=NC(F)=NC1N | -0.86 ± 0.03 | 1.36 ± 0.09 |
| CON(C=N)/C(F)=N\S | 0.66 ± 0.03 | 1.75 ± 0.03 |
| CON(C=N)C(F)N=S | 1.48 ± 0.09 | 3.19 ± 0.03 |

---

C[C@H]1C[C@](C)(N=O)P1

| product | reaction energy (eV) | barrier (eV) |
|---|---|---|
| CC1CC2(C)[NH+]([O-])P12 | 0.47 ± 0.03 | 1.13 ± 0.02 |
| CC1=NOPC(C)C1 | -1.50 ± 0.02 | 1.56 ± 0.02 |
| C=CCC(C)(P)N=O | 0.37 ± 0.02 | 2.42 ± 0.09 |
| C[C@H]1C[C@H](C)P1N=O | -0.04 ± 0.09 | 2.53 ± 0.03 |
| C=C(C)N=O.CC=P | 1.18 ± 0.02 | 3.03 ± 0.09 |

---

C=CC1CN1N(C)C[SiH3]

| product | reaction energy (eV) | barrier (eV) |
|---|---|---|
| C=CC1CN1[SiH3].C=NC | -0.59 ± 0.03 | 1.87 ± 0.03 |
| C/C=C\C=N\N(C)C[SiH3] | -1.09 ± 0.03 | 1.88 ± 0.09 |
| C/N=C/[SiH3].C=CC1CN1 | -0.05 ± 0.03 | 2.84 ± 0.03 |

---

CC1(C)CBOC1

| product | reaction energy (eV) | barrier (eV) |
|---|---|---|
| CC1(C)C=[O+][BH2-]C1 | 1.66 ± 0.02 | 2.77 ± 0.02 |
| C=C(C)COBC | 0.70 ± 0.02 | 3.19 ± 0.02 |
| B=O.C=C(C)CC | 0.83 ± 0.02 | 3.85 ± 0.02 |

---

C/C(=C\Br)N[SiH2]OOCCO

| product | reaction energy (eV) | barrier (eV) |
|---|---|---|
| C/C(=C\Br)N[SiH](O)OCCO | -4.67 ± 0.03 | 1.45 ± 0.03 |

---

O=C1C=C(F)SC1

| product | reaction energy (eV) | barrier (eV) |
|---|---|---|
| FC(=S)/C=C1\CO1 | 1.91 ± 0.02 | 2.26 ± 0.02 |
| Oc1csc(F)c1 | 0.20 ± 0.02 | 2.86 ± 0.02 |
| [O-]C1=C[S+]=C(F)C1 | 1.68 ± 0.02 | 2.98 ± 0.03 |
| OC1=C=C(F)SC1 | 2.10 ± 0.02 | 3.17 ± 0.02 |
| O=C(C=S)/C=C/F | 1.08 ± 0.02 | 4.03 ± 0.09 |
| O=C(C#CF)CS | 2.49 ± 0.02 | 4.50 ± 0.02 |

---

C=CNC1=NC1.NC(N)C(N)F

| product | reaction energy (eV) | barrier (eV) |
|---|---|---|
| NC(N)C(F)NCCNC1=NC1 | -0.56 ± 0.04 | 2.66 ± 0.04 |